[3,3] sigmatropic shift, calculated (electronic energies, gas phase; closed-shell steps only; from a machine-learned potential, ±0.6 kcal/mol)

(barrier; kcal/mol)
- C=C=CO/C(O)=C/F → C#CCC(F)C(=O)O: 21.8
- C=C=CCSC=C → C=CC(=C)CC=S: 22.6
- CC=C=C=C(OC(=N)Cl)SC → C/C=C(\C#CSC)NC(=O)Cl: 25.2
- C=C(F)SC(Br)C(C)=N → C/C(=C/Br)NCC(F)=S: 29.9
- C=C=C(/N=C/C)OC(=C)C → C/C=N/C#CCCC(C)=O: 29.9
- CC#CC1NC1=O → CC1=C=CC(=N)O1: 38.8
- C=CN1CN=CC(O)O1 → C=N[C@@H]1CC=NO[C@H]1O: 45.8
- S=C1CC=NCO1 → C=NC1CC(=O)S1: 46.2
- N#CC(F)(ON=C=O)C(=O)F → O=NC(=O)N=C=C(F)C(=O)F: 50.5
- C=N[C@@H](N)[C@@]1(F)C=N1 → N/C=N/CN1C=C1F: 58.3
- C=C1CC(=O)PC1=O → O=C=C1COC(=P)C1: 60.2
- O=C1C=C(S)C(=O)N1 → N=C1OC1(S)C=C=O: 72.6